Calculated reactions, lowest barriers found (electronic energies, gas phase; relative to separate molecules; ±0.7 kcal/mol)

reaction, barrier, reaction energy (kcal/mol)
C=CO.CC(=O)/C=C/CN>>CC(=O)CC(CN)CC=O,24.7,-31.7
C=CO.CC(=O)/C=C/CN>>C=COC(C)(O)/C=C/CN,36.6,-6.3
C=CO.CC(=O)/C=C/CN>>C=C(/C=C/CN)OC(C)O,38.5,-11.0
C=CO.CC(=O)/C=C/CN>>CC(=O)C(/C=C\N)CCO,38.8,-26.6
C=CO.CC(=O)/C=C/CN>>C=COC(CN)CC(C)=O,49.3,-15.5
C=CO.CC(=O)/C=C/CN>>C=COC(/C=C(\C)O)CN,50.4,-0.5
C=CO.CC(=O)/C=C/CN>>C=C(/C=C/CN)OCCO,51.5,-2.3
C=CO.CC(=O)/C=C/CCO>>CC(=O)C(CC=O)CCCO,29.2,-30.0
C=CO.CC(=O)/C=C/CCO>>C=C(/C=C/CCO)OC(C)O,37.9,-10.4
C=CO.CC(=O)/C=C/C(C)(C)C>>C=C(/C=C/C(C)(C)C)OCCO,51.5,-2.1